Easiest reactions found, calculated (gas phase, no zero-point energy; reactants and products apart; closed-shell steps only)

{
 "reactant": "C[C@@]1(O)[C@@H]2CCO[C@H]1P2",
 "reactions_kcal_mol": [
  {
   "product": "C/C(O)=C/OCCC=P",
   "barrier": 55.6,
   "reaction_energy": 16.0,
   "error": 2.1
  },
  {
   "product": "C=C1[C@@H]2CCO[C@H]1P2.O",
   "barrier": 67.2,
   "reaction_energy": 19.8,
   "error": 0.7,
   "type": "loss of water"
  },
  {
   "product": "CC(=O)C1OCCCP1",
   "barrier": 82.1,
   "reaction_energy": -14.5,
   "error": 0.6
  }
 ]
}

---

{
 "reactant": "COC#CN(S)CPC",
 "reactions_kcal_mol": [
  {
   "product": "COC=C=[N+]([S-])CPC",
   "barrier": 31.5,
   "reaction_energy": -4.2,
   "error": 0.6,
   "type": "[1,4] hydrogen shift"
  },
  {
   "product": "COC1[C]N(S)CP1C",
   "barrier": 32.5,
   "reaction_energy": -18.3,
   "error": 0.6
  },
  {
   "product": "COC(S)=C=NCPC",
   "barrier": 47.5,
   "reaction_energy": -30.4,
   "error": 2.1,
   "type": "[1,3] shift of a group"
  }
 ]
}

---

{
 "reactant": "CCC1=COC1N=O",
 "reactions_kcal_mol": [
  {
   "product": "CC/C(C=O)=C/N=O",
   "barrier": 27.4,
   "reaction_energy": -28.1,
   "error": 0.6,
   "type": "ring opening"
  },
  {
   "product": "CC/C(C=O)=C\\N=O",
   "barrier": 30.2,
   "reaction_energy": -28.6,
   "error": 2.1,
   "type": "ring opening"
  },
  {
   "product": "CCC1=CO/C1=N/O",
   "barrier": 60.5,
   "reaction_energy": -16.3,
   "error": 0.6,
   "type": "[1,3] hydrogen shift"
  }
 ]
}

---

{
 "reactant": "C/N=C1\\NCC1(C)C[SiH3]",
 "reactions_kcal_mol": [
  {
   "product": "C=C(C)C[SiH3].CN=C=N",
   "barrier": 61.4,
   "reaction_energy": 14.4,
   "error": 0.6,
   "type": "retro-[2+2] cycloaddition"
  },
  {
   "product": "C.CC12CNC1=N[SiH2]C2",
   "barrier": 92.0,
   "reaction_energy": -13.8,
   "error": 0.8,
   "type": "loss of methane"
  }
 ]
}

---

{
 "reactant": "C=C=Cc1nc[nH]n1.N#CC(=N)O",
 "reactions_kcal_mol": [
  {
   "product": "C=C(Cc1nc[nH]n1)NC(=O)C#N",
   "barrier": 33.9,
   "reaction_energy": -48.0,
   "error": 0.9,
   "type": "addition"
  }
 ]
}

---

{
 "reactant": "C/C=C/C(C)(C=O)C(C)(C)O",
 "reactions_kcal_mol": [
  {
   "product": "C/C=C/C(C)=C/O.CC(C)=O",
   "barrier": 30.7,
   "reaction_energy": 13.6,
   "error": 0.5,
   "type": "loss of acetone"
  },
  {
   "product": "C=C(/C=C/C)C(C)(C)O.C=O",
   "barrier": 72.3,
   "reaction_energy": 31.3,
   "error": 0.5,
   "type": "loss of formaldehyde"
  },
  {
   "product": "C.C/C=C/C(C)(C=O)C(C)=O",
   "barrier": 88.2,
   "reaction_energy": 9.5,
   "error": 0.5,
   "type": "loss of methane"
  }
 ]
}

---

{
 "reactant": "CO[C@@]1(C)SN=C[C@]1(C)F",
 "reactions_kcal_mol": [
  {
   "product": "C=C1C=NSC1(C)OC.F",
   "barrier": 58.0,
   "reaction_energy": 9.4,
   "error": 0.7,
   "type": "loss of hydrogen fluoride"
  }
 ]
}

---

{
 "reactant": "C=C=C1C[BH-](O)C1=[NH2+]",
 "reactions_kcal_mol": [
  {
   "product": "C=C=C1CB(O)C1N",
   "barrier": 2.3,
   "reaction_energy": -22.8,
   "error": 0.6,
   "type": "[1,2] hydrogen shift"
  },
  {
   "product": "C=C=C1CC1(N)BO",
   "barrier": 6.2,
   "reaction_energy": -10.1,
   "error": 0.6,
   "type": "[1,2] shift of a group"
  },
  {
   "product": "C#CC1=C(N)[BH-]([OH2+])C1",
   "barrier": 49.5,
   "reaction_energy": 18.5,
   "error": 0.6,
   "type": "[1,6] hydrogen shift"
  }
 ]
}